Computed barriers for different R in [R]C1=CC1 with imidazole (addition) (gas phase, no zero-point energy; relative to separate molecules; lowest routes found; ±0.6 kcal/mol)

R = chloro: ClC1=CC1.c1c[nH]cn1 → Cl[C@@H]1C[C@H]1[C@H]1C=NC=N1

barrier, reaction energy (kcal/mol)
- H  38.2  -35.6
- bromo  39.8  -35.7
- aminomethyl  40.3  -32.4
- chloro  40.9  -35.7
- fluoro  43.0  -38.2